Lowest calculated barriers found (gas phase, no zero-point energy; products apart, ions in contact; closed-shell steps only)

CC1=C(N)[C@@]12[C@@H](C)[C@@H]2[SiH3]

| product | barrier (kcal/mol) | reaction energy (kcal/mol) | kind |
|---|---|---|---|
| CC1=C(C(C)C[SiH3])C1=N | 36.9 ± 0.6 | -18.1 ± 0.6 |  |

C#CC(=C)C(CC)ONC

| product | barrier (kcal/mol) | reaction energy (kcal/mol) | kind |
|---|---|---|---|
| C#CC(=C)C(O)CC.C=N | 59.5 ± 0.7 | -16.8 ± 0.7 |  |
| C=C1CCC(ONC)C1=C | 83.5 ± 0.7 | -28.1 ± 0.7 |  |

CCNC(C)(C)Cl

| product | barrier (kcal/mol) | reaction energy (kcal/mol) | kind |
|---|---|---|---|
| CC[NH+]=C(C)C.[Cl-] | 15.9 ± 0.5 | +4.7 ± 0.5 | dissociation |
| C=C(C)NCC.Cl | 75.2 ± 0.5 | +20.0 ± 0.5 | loss of hydrogen chloride |

CC(C)C(F)(Cl)/C(C=O)=C/N

| product | barrier (kcal/mol) | reaction energy (kcal/mol) | kind |
|---|---|---|---|
| CC(C)C(F)(Cl)/C(C=N)=C/O | 10.8 ± 0.8 | +5.9 ± 0.8 | [1,5] hydrogen shift |
| CC(C)/C(F)=C(/C=O)C(N)Cl | 27.0 ± 0.8 | +8.8 ± 0.8 | [1,3] shift of a group |
| C[C@@H]1C[C@H](N)[C@@H](C=O)[C@@]1(F)Cl | 94.9 ± 0.8 | -1.3 ± 0.8 |  |

CCC/C=C(C)/C=C(/C)O

| product | barrier (kcal/mol) | reaction energy (kcal/mol) | kind |
|---|---|---|---|
| CCCC/C(C)=C\C(C)=O | 23.9 ± 0.4 | -9.6 ± 0.4 | [1,5] hydrogen shift |
| CCCC/C(C)=C/C(C)=O | 53.3 ± 0.4 | -8.9 ± 0.4 | [1,5] hydrogen shift |
| CCC[C@@H]1C(C)=C[C@]1(C)O | 55.0 ± 0.4 | +11.1 ± 0.4 | ring closure (ring of 4) |
| C.CCC/C=C(\C)C=C=O | 91.2 ± 0.4 | +15.7 ± 0.4 | loss of methane |

CC/N=C/CCO

| product | barrier (kcal/mol) | reaction energy (kcal/mol) | kind |
|---|---|---|---|
| C=CNCC.C=O | 36.1 ± 0.5 | +25.9 ± 0.5 | loss of formaldehyde |
| C=C/C=N/CC.O | 69.4 ± 0.5 | +14.1 ± 0.5 | loss of water |
| CCN/C=C/CO | 70.0 ± 0.5 | +6.7 ± 0.5 | [1,3] hydrogen shift |
| C/C=N/CC.C=O | 95.2 ± 0.5 | +21.4 ± 0.5 | loss of formaldehyde |

CC(C)C(=N)C#CCS

| product | barrier (kcal/mol) | reaction energy (kcal/mol) | kind |
|---|---|---|---|
| CC(C)C(N)=C=C1CS1 | 52.0 ± 0.6 | +7.8 ± 0.6 |  |
| CC(C)C(=N)/C=C1\CS1 | 64.8 ± 0.7 | -9.8 ± 0.6 |  |
| CC1=C(C(=N)C(C)C)S1 | 81.8 ± 2.2 | +6.3 ± 0.6 |  |
| C[C@@H]1C[C@]1(N)C#CCS | 87.6 ± 2.1 | +13.3 ± 0.6 |  |
| C#CCS.CC(C)C#N | 91.0 ± 0.6 | +9.5 ± 0.6 |  |

CCOC(=O)C#CCN

| product | barrier (kcal/mol) | reaction energy (kcal/mol) | kind |
|---|---|---|---|
| CC=O.NCC=C=C=O | 55.2 ± 0.6 | +26.3 ± 0.6 | loss of acetaldehyde |
| CCOC(O)=C=C=CN | 63.3 ± 0.7 | +28.1 ± 0.6 | [1,5] hydrogen shift |
| C=C.NCC#CC(=O)O | 69.3 ± 0.6 | +18.7 ± 0.6 | loss of ethylene |
| CCO.NC=C=C=C=O | 76.2 ± 0.6 | +42.8 ± 0.6 | loss of ethanol |
| CCOC(=O)/C=C1\CN1 | 90.8 ± 0.7 | +1.1 ± 0.6 |  |

C#CC(Cl)=C=NCC

| product | barrier (kcal/mol) | reaction energy (kcal/mol) | kind |
|---|---|---|---|
| C#CC(Cl)C#N.C=C | 40.4 ± 0.6 | +5.1 ± 0.6 | loss of ethylene |
| C=C1C(Cl)=C1/N=C\C | 47.4 ± 0.6 | +8.8 ± 0.6 |  |
| C#CC1(Cl)N=C1CC | 60.7 ± 2.1 | +2.9 ± 0.6 |  |
| C#CC#C/N=C/C.Cl | 64.2 ± 0.6 | +14.6 ± 0.6 | loss of hydrogen chloride |
| C#CC#C/N=C\C.Cl | 64.4 ± 2.1 | +14.8 ± 0.6 | loss of hydrogen chloride |
| C=C.C=C=C(Cl)C#N | 67.1 ± 0.6 | -1.2 ± 0.6 | loss of ethylene |

O=N[C@@H]1S[C@]1(O)Cl

| product | barrier (kcal/mol) | reaction energy (kcal/mol) | kind |
|---|---|---|---|
| O=NC(S)C(=O)Cl | 27.0 ± 0.6 | -15.9 ± 0.5 |  |
| O=NS/C=C(/O)Cl | 31.0 ± 0.6 | -9.4 ± 0.5 |  |
| Cl.O=NC1SC1=O | 37.1 ± 0.5 | +6.5 ± 0.5 | loss of hydrogen chloride |
| [O-][N+]1=CSC1(O)Cl | 37.5 ± 0.5 | -4.7 ± 0.5 | [1,2] shift of a group |

C[C@@H]1OS[C@](O)(F)C(=O)[C@H]1C

| product | barrier (kcal/mol) | reaction energy (kcal/mol) | kind |
|---|---|---|---|
| C[C@@H]1OSC(=O)C(=O)[C@H]1C.F | 41.0 ± 0.8 | +10.2 ± 0.8 | loss of hydrogen fluoride |
| C[C@H](OS)[C@H](C)C(=O)C(=O)F | 55.3 ± 0.8 | +9.3 ± 0.8 |  |

C/N=C(\F)C(Cl)C(C)C

| product | barrier (kcal/mol) | reaction energy (kcal/mol) | kind |
|---|---|---|---|
| C/N=C(\F)C=C(C)C.Cl | 58.6 ± 0.6 | +13.1 ± 0.6 | loss of hydrogen chloride |
| C=CC.CN/C(F)=C\Cl | 63.8 ± 0.6 | +36.0 ± 0.6 | loss of propene |
| C=N/C(F)=C/C(C)C.Cl | 66.3 ± 0.6 | +21.4 ± 0.6 | loss of hydrogen chloride |
| CN/C(F)=C(/Cl)C(C)C | 68.3 ± 0.6 | +11.1 ± 0.6 | [1,3] hydrogen shift |
| C/N=C(\F)[C@@H](C)[C@H](C)Cl | 70.5 ± 0.7 | -3.2 ± 0.6 |  |